Calculated barriers for different R in [R]CC(=O)Cl with hydroxylamine (gas phase, no zero-point energy; reactants and products apart; lowest routes found)

R = allyl: C=CCCC(=O)Cl.NO → C=CCCC(=O)NO.Cl

barrier, reaction energy (kJ/mol)
- carbamoyl  12 ± 3  -64 ± 3
- allyl  19 ± 3  -45 ± 3
- tert-butyl  21 ± 3  -37 ± 3
- ethyl  22 ± 2  -43 ± 2
- cyclopropyl  22 ± 3  -42 ± 3
- trifluoromethoxy  22 ± 3  -56 ± 3
- isopropenyl  27 ± 3  -47 ± 3
- cyclobutyl  27 ± 3  -42 ± 3
- cyanomethyl  36 ± 3  -46 ± 3
- 4-chlorophenyl  38 ± 4  -49 ± 4
- trifluoromethyl  38 ± 3  -52 ± 3
- H  55 ± 2  -44 ± 2